Calculated reaction path (electronic energies, gas phase; from a machine-learned potential, ±0.6 kcal/mol)

C=CCC(=N)S(C)=O → C=CC=C=N.CSO

17
reactant, positions in Å
C -0.629 0.274 -0.081
C -0.373 -0.924 0.770
N -1.667 0.996 0.003
S 0.729 0.690 -1.243
C -0.153 0.052 -2.682
O 1.857 -0.238 -1.007
C 0.521 -0.599 1.943
C 0.623 0.600 2.513
H -1.335 -1.304 1.116
H 0.112 -1.691 0.166
H -1.623 1.800 -0.628
H 0.512 0.186 -3.532
H -0.353 -1.006 -2.524
H -1.075 0.611 -2.826
H 1.100 -1.426 2.330
H 0.060 1.453 2.159
H 1.276 0.752 3.360

17
transition state, 37 kcal/mol above the reactant
C -0.964 0.006 0.169
C -0.323 -0.990 0.907
N -2.065 0.542 -0.041
S 0.741 0.676 -1.105
C -0.152 0.396 -2.637
O 1.495 -0.668 -0.851
C 0.522 -0.583 2.039
C 0.757 0.679 2.421
H -0.859 -1.928 0.970
H 0.780 -1.147 -0.078
H -2.120 1.149 -0.854
H 0.568 0.296 -3.444
H -0.766 -0.497 -2.558
H -0.774 1.273 -2.821
H 1.029 -1.390 2.553
H 0.263 1.519 1.951
H 1.447 0.893 3.223

17
product, 14 kcal/mol relative to the reactant
C -1.698 0.250 0.538
C -1.162 -0.935 0.772
N -2.204 1.353 0.427
S 0.832 1.476 -1.535
C 0.396 0.114 -2.610
O 1.886 0.729 -0.504
C -0.007 -1.101 1.656
C 0.583 -0.134 2.373
H -1.582 -1.791 0.268
H 1.386 0.338 0.226
H -1.797 1.928 -0.309
H 1.296 -0.322 -3.035
H -0.182 -0.638 -2.079
H -0.209 0.539 -3.412
H 0.392 -2.106 1.705
H 0.213 0.884 2.373
H 1.439 -0.355 2.992

Changing bonds at start, saddle and product (Å; atoms numbered as listed): C1-S4 1.84, 2.23, 3.49; C2-H10 1.09, 1.49, 2.90; O6-H10 2.55, 1.16, 0.97